Hydrogen transfer between molecules, calculated (gas phase, electronic energies; relative to separate molecules; products in contact; closed-shell steps only)

barrier, reaction energy in kcal/mol
NC(=O)CCBr.[CH2-][S+](C)C → C[S+](C)C.N=C([O-])CCBr: 6 ± 1, -1 ± 1
O=S(=O)(Cl)CC1CC1.[CH2-][S+](C)C → C[S+](C)C.O=S([O-])(Cl)=CC1CC1: 15 ± 1, -2 ± 1
C/C=C/NBO.CC1=C=[S+][C-]=C1C → C/C=C/[N-]BO.CC1=C=[S+]C=C1C: 17 ± 2, -10 ± 2
CSC1=CCC1.O=[O+][O-] → C=[S+]C1=CCC1.[O-]OO: 21 ± 2, 12 ± 2
C/C=C/NBO.CC1=C=[S+][C-]=C1C → C/C=C/NB[O-].CC1=C=[S+]C=C1C: 38 ± 2, 5 ± 2
NN.O=CC1=CCC1 → N=[NH2+].[O-]C=C1CCC1: 38 ± 2, 33 ± 2
CS.O=[N+]([O-])C1=CCC1 → C[S-].O=[N+](O)C1=CCC1: 39 ± 2, 37 ± 2
C[C@H]1O[C@H]1OP.N=C=C(Br)CN → C[C@H]1O[C@H]1O[PH-].[NH+]#CC(Br)CN: 42 ± 2, 27 ± 2
CSC1=CCC1.NN → C[S+]=C1CCC1.[NH-]N: 47 ± 2, 44 ± 2
C1=C(c2ccncc2)CC1.CS → C1=CC(=C2CCC2)C=C[N-]1.C=[SH+]: 53 ± 2, 51 ± 2